Calculated reactions (gas phase, no zero-point energy; reactants and products apart; ±0.8 kcal/mol)

C1=CO[C:2](=[O:1])C1.CC(F)O[BH:3]C → C[C@H](F)O[B:3](C)[O:1][C@@H:2]1CC=CO1 (addition): broken B3–H4; formed O1–B3, C2–H4; ΔE = -38.0 kcal/mol; barrier 15.8 kcal/mol

CC(F)OB[CH3:3].O=C1C[CH:1]=[CH:2]O1 → C[C@@H](F)OB[CH2:3][C@@H:1]1CC(=O)O[CH2:2]1 (addition): broken C3–H4; formed C1–C3, C2–H4; ΔE = -21.5 kcal/mol; barrier 89.1 kcal/mol

OC[C@@H]1OCC[CH2:1][C@:2]1(CO)[Br:3] → OCC1OCC[CH:1]=[C:2]1CO.[BrH:3] (loss of hydrogen bromide): broken C1–H4, C2–Br3; formed Br3–H4; ΔE = 22.8 kcal/mol; barrier 46.3 kcal/mol

OC[C@]1(Br)CCCO[C@H:3]1[CH2:2][OH:1] → OCC1(Br)CCCO[C:3]1=[CH2:2].[OH2:1] (loss of water): broken O1–C2, C3–H4; formed O1–H4; ΔE = 12.2 kcal/mol; barrier 76.8 kcal/mol

OC[C@]1(Br)CCCO[C@H:3]1[CH2:2][OH:1] → OCC1(Br)CCCO[CH2:3]1.[O:1]=[CH2:2] (loss of formaldehyde): broken O1–H4, C2–C3; formed C3–H4; ΔE = 21.2 kcal/mol; barrier 102.9 kcal/mol

CN(C(=[CH2:1])[CH2:2][S:3][CH3:4])C(O)CF → CN(C([CH3:1])=[CH2:2])C(O)CF.[S:3]=[CH2:4] (fragmentation): broken C2–S3, C4–H5; formed C1–H5; ΔE = 27.4 kcal/mol; barrier 42.4 kcal/mol

C=C(CSC)[N:1](C)[CH:2](CF)[OH:3] → C=C(CSC)[NH:1]C.FC[CH:2]=[O:3] (fragmentation): broken N1–C2, O3–H4; formed N1–H4; ΔE = 14.9 kcal/mol; barrier 44.1 kcal/mol

CSCC(=[CH2:1])[N:2](C)[CH:3](CF)[OH:4] → CSC/C([CH3:1])=[N:2]/C.FC[CH:3]=[O:4] (fragmentation): broken N2–C3, O4–H5; formed C1–H5; ΔE = 11.2 kcal/mol; barrier 46.7 kcal/mol

C=C(CSC)N(C)[CH:1]([OH:2])[CH2:3]F → C=C(CSC)N(C)/[CH:1]=[CH:3]/F.[OH2:2] (loss of water): broken C1–O2, C3–H4; formed O2–H4; ΔE = 17.9 kcal/mol; barrier 61.6 kcal/mol

C=C(CSC)N(C)[CH:1](O)[CH2:2][F:3] → C=C(CSC)N(C)[C:1](O)=[CH2:2].[FH:3] (loss of hydrogen fluoride): broken C1–H4, C2–F3; formed F3–H4; ΔE = 8.2 kcal/mol; barrier 70.3 kcal/mol

CSC[C:2](N(C)C(CF)[OH:3])=[CH2:1] → CSC[C@H:2]1N(C)[C@@H](CF)[O:3][CH2:1]1 (rearrangement): broken O3–H4; formed C1–O3, C2–H4; ΔE = -2.3 kcal/mol; barrier 82.1 kcal/mol